Calculated reactions, lowest barriers found (electronic energies, gas phase; products apart; closed-shell steps only; from a machine-learned potential)

reaction, reaction energy, barrier (eV)
CC(C)(C)C(O)SNN >> CC(C)(C)C(O)S.N=N  0.58 ± 0.03  1.93 ± 0.09
CC(C)(C)C(O)SNN >> CC(C)C.NNSC=O  0.43 ± 0.03  3.94 ± 0.03
C=CCC=C=COCC >> CCO/C=C1\C[C@@H]2C[C@H]12  0.00 ± 0.02  1.62 ± 0.02
C=CCC=C=COCC >> CCOC#C[C@@H]1C[C@@H]1C  0.48 ± 0.02  2.06 ± 0.02
C=CCC=C=COCC >> C#CCCC=C.CC=O  0.26 ± 0.02  2.23 ± 0.02
C=CCC=C=COCC >> C=C/C=C/C=C/OCC  -1.02 ± 0.02  2.84 ± 0.02
C=CCC=C=COCC >> C=CC/C=C(/C=O)CC  -1.51 ± 0.02  2.89 ± 0.02
C=CCC=C=COCC >> C#CCOCC.C=C=C  1.71 ± 0.02  3.12 ± 0.02